Calculated reaction energies (electronic energies, gas phase; reactants and products apart; ±0.7 kcal/mol)

reaction, reaction energy (kcal/mol)
C=CC(C)=O.O=P(O)(O)O >> C=CC(C)(O)OP(=O)(O)O  -7.2
C=CC(C)=O.O=P(O)(O)O >> C=CC(=C)O.O=P(O)(O)O  +9.8
C=CC(C)=O.O=P(O)(O)O >> CC(=O)CCOP(=O)(O)O  -17.5